[1,2] shift of a group: 6 computed examples (gas phase, no zero-point energy; closed-shell steps only; from a machine-learned potential)

barrier, reaction energy in kcal/mol
CSC(=C=S)CF | C[S+]=C=C([S-])CF | 49.8 ± 0.5 | 28.6 ± 0.5
FC#C[C@H]1C[C@H](F)O1 | F[C]C1=CCC(F)O1 | 64.3 ± 2.1 | 0.9 ± 0.6
CCOC1(CC)CCSCS1 | [CH2-][S+]1SCCC1(CC)OCC | 74.0 ± 2.2 | 39.2 ± 0.8
CC1(C)NC(F)(F)C1PN | CC1(C)C=[PH](N)C(F)(F)N1 | 75.8 ± 2.1 | 16.7 ± 0.7
C=C(C(C)C)P(N)C(C)N | C=C(C(C)C)P(N)(N)=CC | 81.7 ± 0.7 | 11.1 ± 0.7
COC(C#N)(CO)ON | COC(C#N)(CO)[NH2+][O-] | 91.8 ± 0.7 | 18.2 ± 0.6